[1,3] shift of a group, calculated (gas phase, no zero-point energy; closed-shell steps only)

barrier, reaction energy in kcal/mol
CC1=N[C@@H](N)[C@H]1Cl>>C[C@]1(N)N=C[C@H]1Cl  69 ± 1  3 ± 1
CO/C(N)=C(/C)F>>CC(C)(F)C(N)=O  67 ± 1  -46 ± 1
N#CSC(F)[SiH3]>>FC([SiH3])N=C=S  61 ± 1  -5 ± 1
C=NC1(Cl)CC1>>ClCN=C1CC1  50 ± 1  11 ± 1
CO/C(Cl)=C(/C=N/[SiH2]O)CN>>CC(/C=N/[SiH2]O)(CN)C(=O)Cl  69 ± 1  -24 ± 1
NC1(Br)C=CO1>>NC1=CC(Br)O1  32 ± 1  -5 ± 1
C#CC[SiH2]N1CC1>>C=C=C[SiH2]N1CC1  43 ± 1  -3 ± 1
C=CN/C=C/CCl>>C=CNC(Cl)C=C  31 ± 1  3 ± 1
CC(N)(Cl)C(=C=O)N=O>>CC(=O)/C(N=O)=C(/N)Cl  62 ± 1  -12 ± 1
CNOC(S)=C=N>>CNC(=N)C(=O)S  24 ± 2  -82 ± 1
CO/C(=C(/F)Cl)C(O)Cl>>C[C@@](F)(Cl)C(=O)[C@@H](O)Cl  75 ± 1  -30 ± 1
CN=C=C(NC)C(F)=S>>CNC(C)(C#N)C(F)=S  47 ± 2  -21 ± 1
C#CON(C)C(=C)OC>>C=C(OC)N(C)C=C=O  13 ± 2  -64 ± 1
C=C[C@@H]1O[C@@]1(C)N>>CC1(N)C=CCO1  53 ± 2  -19 ± 1
C=C/N=C1\ON1CC>>C=CN1C(=O)N1CC  12 ± 2  -17 ± 1